[1,2] shift of a group: 4 computed examples (gas phase, no zero-point energy; closed-shell steps only; ±0.6 kcal/mol)

(reaction energy, barrier; kcal/mol)
[O-]C(O)/C=C\C(F)(F)F → O=CC(O)[CH-]C(F)(F)F: +5.6, 15.2
CP(C)C(C)(C)OC#N → CC(C)=P(C)(C)OC#N: +6.2, 26.4
C/C([O-])=C/[N+](C)=O → CO/N=C/C(C)=O: -2.0, 72.4
CC1(O)C(=O)CCCP1S → CC1=P(O)(S)CCCC1=O: -4.1, 74.0